Lowest calculated barriers found (gas phase, electronic energies; reactants and products apart; ±0.7 kcal/mol)

From Br.C=CC(=O)OC

| product | barrier (kcal/mol) | reaction energy (kcal/mol) |
|---|---|---|
| C=CC(O)(Br)OC | 17.1 | +7.3 |
| C=CC(=O)Br.CO | 27.7 | +12.6 |
| CO/C(O)=C\CBr | 29.7 | +6.1 |
| COC(=O)CCBr | 38.2 | -20.3 |
| COC(=O)C(C)Br | 39.3 | -19.3 |

---

From Br.COC(=O)/C=C/c1ccco1

| product | barrier (kcal/mol) | reaction energy (kcal/mol) |
|---|---|---|
| COC(O)(Br)/C=C/c1ccco1 | 15.0 | +7.8 |
| COC(=O)C(Br)Cc1ccco1 | 45.5 | -11.5 |

---

From Br.CC#C/C=C/C(=O)OC

| product | barrier (kcal/mol) | reaction energy (kcal/mol) |
|---|---|---|
| CC#C/C=C/C(O)(Br)OC | 16.0 | +7.3 |
| CC=C=CC(Br)C(=O)OC | 28.9 | -11.6 |
| COC(=O)CC=C=C(C)Br | 31.0 | -13.6 |
| CC#CC(Br)CC(=O)OC | 34.4 | -14.9 |
| COC(=O)/C=C/C=C(\C)Br | 36.8 | -32.1 |
| CC#CCC(Br)C(=O)OC | 43.7 | -14.2 |